Computed reactions and their energies (electronic energies, gas phase; from a machine-learned potential)

product, reaction energy (kcal/mol)

**O=C1CNCSN1O**
C=NCC(=O)N(O)S	+13.1 ± 0.6
O/N=C(\O)CNC=S	-16.0 ± 0.6
O=NC(=O)CNCS	+23.0 ± 2.1
OC1=CNCSN1O	+22.2 ± 0.6